Loss of hydrogen: 10 computed examples (electronic energies, gas phase; closed-shell steps only; ±0.5 kcal/mol)

(barrier; kcal/mol)
C[BH2-][OH+]CF | CBOCF.[H][H] | 23
CC(O)BC(C)(C)[SiH3] | CC1BC(C)(C)[SiH2]O1.[H][H] | 40
C#C/C(S)=C(\O)S | C#CC(=S)C(O)=S.[H][H] | 51
CC(CC(C)Cl)=C(S)S | C=C(CC(C)Cl)C(=S)S.[H][H] | 55
N/C(=C/O)CO | N/C(C=O)=C/O.[H][H] | 58
CC/C(S)=C(/N)OC | CCC(=S)C(=N)OC.[H][H] | 59
NCC(N)S | NCC(N)=S.[H][H] | 75
[SiH3]OC1CCCO1 | C1O[C@H]2C[C@@H]1[SiH2]O2.[H][H] | 78
C=C=C(CF)CF | C#C/C(=C/F)CF.[H][H] | 79
CC(C)(P)C[SiH3] | CC1(P)C[SiH2]C1.[H][H] | 86